Calculated reaction path (gas phase, no zero-point energy; machine-learned potential, ±0.7 kcal/mol)

O=CC1(C(=O)C(=O)F)CC1 → O=CC1(C(=O)F)CC1.[C-]#[O+] (loss of carbon monoxide)

Start (Å)
O 0.938 2.095 0.623
C 1.223 1.006 0.187
C 0.252 -0.093 0.027
C -1.180 0.165 0.326
O -1.986 -0.716 0.508
C -1.680 1.607 0.341
O -2.248 2.155 1.213
F -1.483 2.164 -0.868
C 0.529 -1.114 -1.080
C 0.761 -1.498 0.323
H 2.259 0.757 -0.108
H 1.377 -0.902 -1.712
H -0.352 -1.497 -1.573
H 0.033 -2.135 0.801
H 1.777 -1.565 0.681

Saddle point (Å), 38.5 kcal/mol above the start
O 0.776 2.115 0.648
C 1.147 1.058 0.175
C 0.237 -0.067 -0.034
C -1.205 0.196 0.218
O -2.057 -0.637 0.401
C -1.482 1.599 0.863
O -2.031 2.459 1.341
F -1.536 1.293 -1.071
C 0.550 -1.074 -1.119
C 0.752 -1.462 0.294
H 2.203 0.900 -0.094
H 1.414 -0.863 -1.733
H -0.319 -1.453 -1.633
H 0.013 -2.103 0.752
H 1.758 -1.532 0.679

Product (Å), -4.1 kcal/mol from the start
O 0.701 2.244 -0.225
C 1.030 1.090 -0.319
C 0.132 -0.092 -0.374
C -1.341 0.027 -0.490
O -2.132 -0.826 -0.257
C -1.315 1.863 2.137
O -1.644 2.880 2.496
F -1.731 1.210 -0.970
C 0.714 -1.326 -1.069
C 0.632 -1.302 0.403
H 2.101 0.803 -0.345
H 1.676 -1.188 -1.541
H 0.000 -1.926 -1.609
H -0.143 -1.878 0.882
H 1.540 -1.153 0.968

Changing bonds at start, saddle and product (Å; atoms numbered as listed): C4–C6 1.53, 1.57, 3.21; C6–F8 1.35, 1.96, 3.20; C4–F8 2.35, 1.73, 1.34


C=C(CC)OC(C)CN → C=CCN.CCC(C)=O

Start (Å)
C -0.841 -1.848 -1.086
C -0.133 -1.119 -0.224
C 0.044 -1.420 1.236
C -0.560 -2.739 1.688
O 0.581 -0.050 -0.715
C 0.496 1.187 0.002
C -0.926 1.712 0.003
C 1.487 2.118 -0.687
N 1.245 2.386 -2.096
H -0.898 -1.552 -2.122
H -1.338 -2.751 -0.774
H -0.386 -0.608 1.828
H 1.118 -1.407 1.445
H -0.133 -3.576 1.137
H -0.363 -2.897 2.748
H -1.639 -2.751 1.544
H 0.840 1.042 1.031
H -1.284 1.844 -1.016
H -0.973 2.670 0.521
H -1.602 1.020 0.503
H 2.479 1.674 -0.595
H 1.505 3.065 -0.147
H 0.382 2.898 -2.219
H 1.139 1.508 -2.587

Saddle point (Å), 43.9 kcal/mol above the start
C -0.787 -1.176 -0.719
C 0.374 -1.017 0.045
C 0.537 -1.650 1.407
C -0.429 -2.769 1.758
O 1.203 -0.112 -0.279
C 0.307 1.724 0.046
C -1.068 1.497 -0.090
C 1.155 2.369 -1.016
N 0.833 2.040 -2.392
H -0.739 -0.891 -1.762
H -1.530 -1.914 -0.452
H 0.460 -0.837 2.138
H 1.569 -1.998 1.464
H -0.384 -3.574 1.025
H -0.186 -3.190 2.732
H -1.458 -2.412 1.801
H 0.726 1.736 1.044
H -1.553 1.890 -0.978
H -1.666 1.560 0.812
H -1.155 0.203 -0.311
H 2.192 2.100 -0.834
H 1.078 3.453 -0.890
H -0.099 2.346 -2.637
H 0.862 1.033 -2.496

Product (Å), 0.3 kcal/mol from the start
C -1.405 -1.298 -0.912
C 0.030 -1.159 -0.473
C 0.357 -1.521 0.956
C -0.102 -2.925 1.341
O 0.888 -0.775 -1.240
C 0.256 2.242 0.542
C -0.994 2.033 0.132
C 1.470 2.337 -0.342
N 1.272 2.248 -1.774
H -1.551 -0.779 -1.854
H -1.639 -2.355 -1.052
H -0.136 -0.781 1.591
H 1.432 -1.411 1.083
H 0.353 -3.677 0.698
H 0.182 -3.149 2.368
H -1.184 -3.027 1.267
H 0.445 2.372 1.605
H -1.227 1.899 -0.917
H -1.814 1.996 0.834
H -2.083 -0.909 -0.154
H 2.170 1.548 -0.053
H 1.977 3.279 -0.115
H 0.572 2.905 -2.084
H 0.969 1.318 -2.029

Bond lengths, start to saddle to product (Å; atoms in order): O5–C6 1.43, 2.07, 3.56; C7–H20 1.09, 1.32, 3.15; C1–H20 3.36, 1.48, 1.09